Lowest calculated barriers found (gas phase, electronic energies; reactants and products apart; closed-shell steps only; machine-learned potential)

**C/C(=C\O)N1C=CO1.CC(S)OCO**
→ C/C(=C\O)N1OC[C@@H]1OCO[C@@H](C)S: energy change -18.4 ± 1.0 kcal/mol   Ea = 36.1 ± 1.0 kcal/mol
→ C[C@@H]([C@H](O)[C@@](C)(S)OCO)N1C=CO1: energy change -17.4 ± 1.0 kcal/mol   Ea = 86.8 ± 1.0 kcal/mol

**O=CCC(=O)CCO**
→ C=C(O)CC=O.C=O: energy change 30.4 ± 0.3 kcal/mol   Ea = 42.3 ± 0.3 kcal/mol
→ O=CCC1(O)CCO1: energy change 12.8 ± 0.3 kcal/mol   Ea = 52.7 ± 0.3 kcal/mol
→ C=CC(=O)CC=O.O: energy change 13.1 ± 0.3 kcal/mol   Ea = 56.8 ± 0.3 kcal/mol
→ O=C/C=C(/O)CCO: energy change 4.3 ± 0.3 kcal/mol   Ea = 57.4 ± 0.3 kcal/mol
→ O=C/C=C(\O)CCO: energy change -2.7 ± 0.3 kcal/mol   Ea = 61.6 ± 0.3 kcal/mol
→ O=C(/C=C/O)CCO: energy change 2.3 ± 0.3 kcal/mol   Ea = 63.2 ± 0.3 kcal/mol
→ OC/C=C1/CC(O)O1: energy change 22.9 ± 0.3 kcal/mol   Ea = 63.9 ± 0.3 kcal/mol
→ O=CC/C(O)=C/CO: energy change 9.3 ± 0.3 kcal/mol   Ea = 72.5 ± 0.3 kcal/mol
→ C=O.CC(=O)CC=O: energy change 20.3 ± 0.3 kcal/mol   Ea = 95.0 ± 0.3 kcal/mol
→ O=CCC(=O)CC=O.[H][H]: energy change 27.3 ± 0.3 kcal/mol   Ea = 95.7 ± 0.3 kcal/mol

**C/C=C(\C)OC(C)(N)CC**
→ CCC(C)=N.CCC(C)=O: energy change -1.6 ± 0.7 kcal/mol   Ea = 28.0 ± 0.7 kcal/mol
→ C=C(N)CC.CCC(C)=O: energy change 2.7 ± 0.7 kcal/mol   Ea = 37.0 ± 0.7 kcal/mol
→ C/C=C(\C)O.CCC(C)=N: energy change 10.0 ± 0.7 kcal/mol   Ea = 40.1 ± 0.7 kcal/mol
→ CC#CC.CCC(C)(N)O: energy change 24.3 ± 0.7 kcal/mol   Ea = 76.0 ± 0.7 kcal/mol
→ C/C=C(\C)O/C(C)=C/C.N: energy change 17.3 ± 0.7 kcal/mol   Ea = 79.8 ± 0.7 kcal/mol
→ CC[C@@]1(C)CC[C@](C)(N)O1: energy change -21.3 ± 0.7 kcal/mol   Ea = 90.2 ± 0.7 kcal/mol
→ C.C/C=C(\C)OC(=N)CC: energy change 7.9 ± 0.7 kcal/mol   Ea = 92.5 ± 0.7 kcal/mol

**O=C(CCO)Cc1ccc(Cl)cc1**
→ C=C(O)Cc1ccc(Cl)cc1.C=O: energy change 31.1 ± 0.9 kcal/mol   Ea = 41.3 ± 0.9 kcal/mol
→ OCC[C@@H]1C=C2C=CC(Cl)=C[C@H]2O1: energy change 35.8 ± 0.9 kcal/mol   Ea = 82.2 ± 0.9 kcal/mol
→ O=C(/C=C1/C=CC(Cl)=CC1)CCO: energy change 27.7 ± 0.9 kcal/mol   Ea = 94.1 ± 0.9 kcal/mol

**C[C@H]1C[C@]2(CO2)C1**
→ C[C@H]1C[C@H](C=O)C1: energy change -20.6 ± 0.3 kcal/mol   Ea = 59.4 ± 2.0 kcal/mol
→ C[C@H]1C[C@@H](C=O)C1: energy change -20.0 ± 0.3 kcal/mol   Ea = 62.1 ± 2.0 kcal/mol
→ CC1C=C(CO)C1: energy change -5.8 ± 0.3 kcal/mol   Ea = 64.5 ± 0.3 kcal/mol

**CCC(C)C#C/C(C)=C\O**
→ CCC(C)C=C=C(C)C=O: energy change -5.1 ± 0.4 kcal/mol   Ea = 39.9 ± 0.4 kcal/mol
→ C=C.CC=C=C/C(C)=C\O: energy change 29.7 ± 0.5 kcal/mol   Ea = 63.6 ± 0.5 kcal/mol
→ CCC1CC1=C=C(C)CO: energy change 26.1 ± 0.4 kcal/mol   Ea = 88.3 ± 0.4 kcal/mol